Loss of formaldehyde, calculated barrier and reaction energy (gas phase, no zero-point energy; products apart, ions in contact; closed-shell steps only; ±0.6 kcal/mol)

(barrier, reaction energy; kcal/mol)
CCC/C(NC)=C(/Cl)SCO → C=O.CCCC(NC)C(=S)Cl: 41, 21
CC/C=C1/COCO1 → C=O.CCC1CC1=O: 60, 36
C=C(NO)C(C)CO → C=C(CC)NO.C=O: 94, 21
CC(=O)[C@@](C)(CO)[C@@H](C)S → C=O.CC(=O)[C@H](C)[C@@H](C)S: 94, 20
C=C(CO)C(N)SC → C=CC(N)SC.C=O: 95, 20
CC[N+](C)(C)CC(=O)OC → C=O.CC[N+](C)(C)C[C]O: 112, 72